Calculated reaction energies (gas phase, no zero-point energy; products apart; closed-shell steps only)

**OCOCOCF**
1. C=O.OCOCF; ΔE = 16.5 ± 0.5 kcal/mol  (loss of formaldehyde)
2. COCO.O=CF; ΔE = 2.9 ± 0.5 kcal/mol
3. COCF.O=CO; ΔE = -4.4 ± 0.5 kcal/mol  (loss of formic acid)
4. O=COCOCF.[H][H]; ΔE = 13.7 ± 0.5 kcal/mol  (loss of hydrogen)

* * *

**CS(=O)COCOCc1ccncc1**
1. C[S+](O)[CH-]OCOCc1ccncc1; ΔE = 28.7 ± 1.0 kcal/mol  ([1,3] hydrogen shift)

* * *

**COC(=O)COCOCCO**
1. C=CO.COC(=O)COCO; ΔE = 10.0 ± 0.4 kcal/mol
2. C=O.COC(=O)COCCO; ΔE = 14.6 ± 0.4 kcal/mol  (loss of formaldehyde)
3. CCO.COC(=O)COC=O; ΔE = -12.3 ± 0.5 kcal/mol  (loss of ethanol)
4. C=O.COCOCC(=O)OC; ΔE = 19.3 ± 0.4 kcal/mol  (loss of formaldehyde)

* * *

**CC(=O)CCOCOCS(C)=O**
1. [CH2-][S+](O)COCOCCC(C)=O; ΔE = 29.2 ± 0.8 kcal/mol  ([1,3] hydrogen shift)
2. CC(=O)CCOCO[CH-][S+](C)O; ΔE = 31.1 ± 0.8 kcal/mol  ([1,3] hydrogen shift)
3. C=C(O)CCOCOCS(C)=O; ΔE = 13.7 ± 0.8 kcal/mol  ([1,3] hydrogen shift)
4. C=COCOCS(C)=O.C[C]O; ΔE = 80.2 ± 0.8 kcal/mol
5. CC(=O)CCOC=O.[CH2-][S+](C)O; ΔE = 12.2 ± 0.9 kcal/mol

* * *

**Nc1ccc(COCOCCl)cc1**
1. COCCl.Nc1ccc(C=O)cc1; ΔE = 4.1 ± 0.9 kcal/mol
2. N=C1C=CC(COCOCCl)=CC1; ΔE = 27.2 ± 0.9 kcal/mol  ([1,3] hydrogen shift)

* * *

**COCOCCO**
1. C=CO.C=O.CO; ΔE = 30.6 ± 0.3 kcal/mol
2. C=CO.COCO; ΔE = 12.7 ± 0.3 kcal/mol
3. COC.O=CCO; ΔE = 12.1 ± 0.3 kcal/mol
4. C=COCOC.O; ΔE = 10.5 ± 0.3 kcal/mol  (loss of water)
5. C=O.COCCO; ΔE = 16.9 ± 0.3 kcal/mol  (loss of formaldehyde)
6. CC=O.COCO; ΔE = 3.5 ± 0.3 kcal/mol  (loss of acetaldehyde)
7. C=O.COCOC; ΔE = 22.0 ± 0.3 kcal/mol  (loss of formaldehyde)
8. CCO.COC=O; ΔE = -10.7 ± 0.3 kcal/mol  (loss of ethanol)
9. COCOCC=O.[H][H]; ΔE = 27.9 ± 0.3 kcal/mol  (loss of hydrogen)
10. C.O=COCCO; ΔE = -15.4 ± 0.3 kcal/mol  (loss of methane)
11. COC1CCO1.O; ΔE = 10.6 ± 0.3 kcal/mol  (loss of water)
12. CC(O)COCO; ΔE = -11.6 ± 0.3 kcal/mol

* * *

**FC(F)COCOCc1ccncc1**
1. C=C1C=CN=CC1.O=COCC(F)F; ΔE = 20.0 ± 1.0 kcal/mol
2. F.F/C=C/OCOCc1ccncc1; ΔE = 25.3 ± 1.0 kcal/mol  (loss of hydrogen fluoride)

* * *

**C=C(C)COCOCc1ccco1**
1. C=C(C)C.O=COCc1ccco1; ΔE = -14.7 ± 0.5 kcal/mol

* * *

**COCOCCF**
1. C=COCOC.F; ΔE = 8.3 ± 0.5 kcal/mol  (loss of hydrogen fluoride)
2. COC.O=CCF; ΔE = 13.8 ± 0.5 kcal/mol
3. C=CF.COCO; ΔE = 13.9 ± 0.5 kcal/mol
4. C=O.COCCF; ΔE = 16.3 ± 0.5 kcal/mol  (loss of formaldehyde)
5. COC1CCO1.F; ΔE = 8.4 ± 0.5 kcal/mol  (loss of hydrogen fluoride)
6. C.O=COCCF; ΔE = -16.7 ± 0.5 kcal/mol  (loss of methane)
7. CCF.COC=O; ΔE = -14.5 ± 0.5 kcal/mol
8. COCOC(C)F; ΔE = -13.4 ± 0.5 kcal/mol

* * *

**COCCOCOC**
1. C=COCOC.CO; ΔE = 12.9 ± 0.3 kcal/mol  (loss of methanol)
2. C=COC.COCO; ΔE = 10.2 ± 0.3 kcal/mol
3. C=O.COCCOC; ΔE = 17.3 ± 0.3 kcal/mol  (loss of formaldehyde)
4. CCOC.COC=O; ΔE = -13.3 ± 0.3 kcal/mol
5. C.COCOCC=O; ΔE = -0.1 ± 0.3 kcal/mol  (loss of methane)
6. C=O.CCOCOC; ΔE = 7.1 ± 0.3 kcal/mol  (loss of formaldehyde)
7. C.C=O.COCC=O; ΔE = 16.9 ± 0.3 kcal/mol
8. CO.COC1CCO1; ΔE = 13.1 ± 0.3 kcal/mol  (loss of methanol)

* * *

**COCOCOc1ccccc1**
1. COC=O.COc1ccccc1; ΔE = -7.3 ± 0.5 kcal/mol
2. COC.O=COc1ccccc1; ΔE = -0.9 ± 0.5 kcal/mol
3. COCOC=O.c1ccccc1; ΔE = -7.3 ± 0.5 kcal/mol

* * *

**COCOCSC**
1. C=S.COCOC; ΔE = 28.8 ± 0.5 kcal/mol
2. COC.CSC=O; ΔE = 4.6 ± 0.5 kcal/mol
3. C=O.COCSC; ΔE = 16.9 ± 0.5 kcal/mol  (loss of formaldehyde)
4. C=O.C=S.COC; ΔE = 46.0 ± 0.5 kcal/mol
5. C.CSCOC=O; ΔE = -13.8 ± 0.5 kcal/mol  (loss of methane)
6. CCSCOCO; ΔE = -10.6 ± 0.5 kcal/mol